Isomers, calculated energies in kJ/mol (gas phase, no zero-point energy; best shapes found; from a machine-learned potential)

N#CCCOC=C=O < C=CC1=NC1(O)C=O < C=CC#[N+]/C(O)=C\[O-] < OC1=COCC=C=N1 < OC1=NC#CCOC1 < [O-]C1=COCC=C=[NH+]1 < OC1=N[C][C@@H]2CO[C@H]12
0, 30 ± 2, 110 ± 2, 113 ± 2, 139 ± 2, 159 ± 9, 213 ± 9

---

O=C1OCSC(=O)C1O < O=C=C(O)C(=O)OCS < O=C=C(O)C1(O)OCS1
0, 96 ± 3, 204 ± 3

---

C/C=C/CC(Br)=C=CCO < CCC(C)C(Br)=C=C=CO < CCCCC(Br)=C=C=CO < CC[C@@H]1C[C@]1(Br)C#CCO
0, 10 ± 3, 17 ± 3, 30 ± 3

---

CCC(C)=C=CCC(C)=O < C#CC(C)(CC)C(=C)CO < C#C[C@@](C)(CC)[C@]1(C)CO1
0, 90 ± 2, 120 ± 2